Easiest reactions found, calculated (electronic energies, gas phase; relative to separate molecules; products apart, ions in contact; closed-shell steps only; from a machine-learned potential)

{"reactant": "C=CC(=C)OC.NCC=O", "reactions_kcal_mol": [{"product": "COC1=CCC(CN)OC1", "barrier": 33, "reaction_energy": -24, "error": 1, "type": "[4+2] cycloaddition"}, {"product": "C=CC(C)(OC)C(=O)CN", "barrier": 45, "reaction_energy": -21, "error": 2, "type": "addition"}]}

{"reactant": "C=CC(=C)OC.CC(C)(C)C=O", "reactions_kcal_mol": [{"product": "C/C=C(\\CC(=O)C(C)(C)C)OC", "barrier": 41, "reaction_energy": -25, "error": 1, "type": "addition"}]}

{"reactant": "C=CC(=C)OC.Nc1ccc(C=O)cc1", "reactions_kcal_mol": [{"product": "COC1=CCOC(c2ccc(N)cc2)C1", "barrier": 26, "reaction_energy": -15, "error": 1, "type": "[4+2] cycloaddition"}]}

{"reactant": "C=CC(=C)OC.O=CCF", "reactions_kcal_mol": [{"product": "COC1=CCOC(CF)C1", "barrier": 23, "reaction_energy": -28, "error": 1, "type": "[4+2] cycloaddition"}, {"product": "COC1=CCC(CF)OC1", "barrier": 29, "reaction_energy": -27, "error": 1, "type": "[4+2] cycloaddition"}, {"product": "C=C=C(CC(O)CF)OC", "barrier": 36, "reaction_energy": -3, "error": 1, "type": "addition"}, {"product": "C/C=C(\\CC(=O)CF)OC", "barrier": 36, "reaction_energy": -27, "error": 1, "type": "addition"}, {"product": "C=C(OC)C(C)O/C=C/F", "barrier": 39, "reaction_energy": -3, "error": 1, "type": "addition"}, {"product": "CO/C(C)=C/CC(=O)CF", "barrier": 41, "reaction_energy": -29, "error": 1, "type": "addition"}, {"product": "C=CC(CC(=O)CF)OC", "barrier": 45, "reaction_energy": -23, "error": 1, "type": "addition"}, {"product": "C=C(CCO/C=C/F)OC", "barrier": 45, "reaction_energy": -3, "error": 1, "type": "addition"}, {"product": "C=C[C@@](C)(OC)[C@H](F)C=O", "barrier": 48, "reaction_energy": -19, "error": 2, "type": "addition"}, {"product": "C=C(OC)C(C)C(=O)CF", "barrier": 52, "reaction_energy": -27, "error": 1, "type": "addition"}]}

{"reactant": "C=CC(=C)OC.C=O", "reactions_kcal_mol": [{"product": "COC1=CCOCC1", "barrier": 22, "reaction_energy": -29, "error": 1, "type": "[4+2] cycloaddition"}, {"product": "C=C=C(CCO)OC", "barrier": 32, "reaction_energy": -4, "error": 1, "type": "addition"}, {"product": "C/C=C(\\CC=O)OC", "barrier": 36, "reaction_energy": -28, "error": 1, "type": "addition"}, {"product": "CO/C(C)=C/CC=O", "barrier": 38, "reaction_energy": -29, "error": 1, "type": "addition"}, {"product": "C=CC(C)(C=O)OC", "barrier": 57, "reaction_energy": -23, "error": 1, "type": "addition"}]}

{"reactant": "C=CC(=C)OC.O=CF", "reactions_kcal_mol": [{"product": "COC1=CCOC(F)C1", "barrier": 27, "reaction_energy": -18, "error": 1, "type": "[4+2] cycloaddition"}, {"product": "C=CC(F)(CC=O)OC", "barrier": 32, "reaction_energy": -10, "error": 1}, {"product": "C/C=C(\\CC(=O)F)OC", "barrier": 36, "reaction_energy": -26, "error": 1, "type": "addition"}, {"product": "COC1=CCC(F)OC1", "barrier": 37, "reaction_energy": -17, "error": 1, "type": "[4+2] cycloaddition"}, {"product": "CO/C(C)=C/CC(=O)F", "barrier": 39, "reaction_energy": -28, "error": 1, "type": "addition"}, {"product": "C=C=C(CC(O)F)OC", "barrier": 42, "reaction_energy": 6, "error": 1, "type": "addition"}, {"product": "CO/C(=C/CF)CC=O", "barrier": 44, "reaction_energy": -7, "error": 1}, {"product": "CO/C(C)=C\\CC(=O)F", "barrier": 59, "reaction_energy": -27, "error": 1, "type": "addition"}]}

{"reactant": "C=CN(C)C.O=CC(F)(F)F", "reactions_kcal_mol": [{"product": "C=CN(C)CC(O)C(F)(F)F", "barrier": 82, "reaction_energy": -24, "error": 1, "type": "addition"}, {"product": "C=CN(C)CC=O.FC(F)F", "barrier": 85, "reaction_energy": -6, "error": 1}, {"product": "C=CN(C)C=O.CC(F)(F)F", "barrier": 97, "reaction_energy": -36, "error": 1}]}

{"reactant": "C=CN(C)C.COC(=O)C=O", "reactions_kcal_mol": [{"product": "C=CN(C)COCC(=O)OC", "barrier": 50, "reaction_energy": -14, "error": 1, "type": "addition"}, {"product": "CCC(OC(=O)C=O)N(C)C", "barrier": 61, "reaction_energy": -28, "error": 1}]}

{"reactant": "C=CN(C)C.O=CCF", "reactions_kcal_mol": [{"product": "CN(C)[C@@H]1C[C@H](CF)O1", "barrier": 22, "reaction_energy": -12, "error": 1, "type": "[2+2] cycloaddition"}, {"product": "CC(O/C=C/F)N(C)C", "barrier": 28, "reaction_energy": -7, "error": 1, "type": "addition"}, {"product": "CN(C)/C=C/C(O)CF", "barrier": 43, "reaction_energy": -18, "error": 1, "type": "addition"}, {"product": "CN(C)CCO/C=C/F", "barrier": 49, "reaction_energy": 0, "error": 1, "type": "addition"}, {"product": "C=C[O-].C[N+](C)=CCF", "barrier": 60, "reaction_energy": 51, "error": 2, "type": "halogen transfer"}, {"product": "C=CC(=O)CF.CNC", "barrier": 61, "reaction_energy": -5, "error": 1}, {"product": "CN(C)C(C=O)CCF", "barrier": 75, "reaction_energy": -21, "error": 1}, {"product": "CN(C)CCC(F)C=O", "barrier": 79, "reaction_energy": -26, "error": 1, "type": "addition"}, {"product": "C=CN(C)CC=O.CF", "barrier": 86, "reaction_energy": -1, "error": 1}]}

{"reactant": "C=C(C)C=O.C=CN(C)C", "reactions_kcal_mol": [{"product": "CC(=C=O)CC(C)N(C)C", "barrier": 49, "reaction_energy": -14, "error": 1, "type": "addition"}]}

{"reactant": "CC(=O)O.NC=O", "reactions_kcal_mol": [{"product": "CC(O)(O)OC=N", "barrier": 24, "reaction_energy": 11, "error": 1, "type": "addition"}, {"product": "C=C(O)OC(N)O", "barrier": 42, "reaction_energy": 28, "error": 1, "type": "addition"}, {"product": "CC(O)(O)NC=O", "barrier": 51, "reaction_energy": 1, "error": 1, "type": "addition"}, {"product": "CC(=O)OC(N)O", "barrier": 52, "reaction_energy": 1, "error": 1}, {"product": "CC(=O)NC=O.O", "barrier": 53, "reaction_energy": 3, "error": 1}]}

{"reactant": "CC(=O)O.O=CCCl", "reactions_kcal_mol": [{"product": "CC(=O)OC(O)CCl", "barrier": 8, "reaction_energy": -15, "error": 1, "type": "addition"}, {"product": "C=C(O)OC(O)CCl", "barrier": 37, "reaction_energy": 13, "error": 1, "type": "addition"}, {"product": "CC(O)(O)O/C=C/Cl", "barrier": 39, "reaction_energy": 11, "error": 1, "type": "addition"}, {"product": "CC(O)OC(=O)CCl", "barrier": 51, "reaction_energy": -12, "error": 1, "type": "addition"}, {"product": "O=C(O)CC(O)CCl", "barrier": 76, "reaction_energy": -19, "error": 1, "type": "addition"}]}